Isomers by computed energy, eV (electronic energies, gas phase; best shapes found; ±0.03 eV)

| isomer | energy |
|---|---|
| C=[N+]([O-])O[SiH2]C(F)(F)F | 0.00 |
| O=[N+]([O-])C[SiH2]C(F)(F)F | 0.35 |
| O=NOC[SiH2]C(F)(F)F | 0.58 |
| [O-]/[N+](O)=C\[SiH2]C(F)(F)F | 0.80 |
| [O-]/[N+](O)=C/[SiH2]C(F)(F)F | 0.80 |

---

| isomer | energy |
|---|---|
| CC(=N)CSC(=O)Cl | 0.00 |
| C=C(C)NSC(=O)Cl | 0.52 |
| C/N=C(/C)OC(=S)Cl | 1.03 |
| CC1(OC(=S)Cl)CN1 | 1.53 |

---

| isomer | energy |
|---|---|
| C=CC(=S)/C(C)=C(\C)OC | 0.00 |
| C=C/C(S)=C(/C)C(=C)OC | 0.01 |
| C=C1C(S)=C(C)C1(C)OC | 0.16 |
| C=C1S/C1=C(/C)C(C)OC | 0.62 |
| C#C/C(S)=C(\C)C(C)OC | 0.71 |
| C=C=C(S)/C(C)=C(\C)OC | 0.74 |
| C=C=C1S[C@@]1(C)[C@@H](C)OC | 0.89 |
| CO/C(C)=C(\C)C1=C(C)S1 | 0.92 |

---

| isomer | energy |
|---|---|
| CSO[SiH](C)CN | 0.00 |
| CS(=O)C[SiH2]CN | 1.71 |
| [CH2-][S+](C)O[SiH2]CN | 1.85 |
| C[S+](O)[CH-][SiH2]CN | 2.44 |
| [CH2-][S+](O)C[SiH2]CN | 2.92 |

---

| isomer | energy |
|---|---|
| OC1=NCNCC1 | 0.00 |
| C=NCCC(=N)O | 0.51 |
| OC1=CCNCN1 | 0.57 |
| C=CC(O)NC=N | 0.64 |
| C=NC/C=C(\N)O | 1.03 |
| OC1=CC[NH2+]C[N-]1 | 1.91 |

---

| isomer | energy |
|---|---|
| CC#CC(=O)/C=C(\CN)CO | 0.00 |
| CC#C/C(O)=C/C(=C/N)CO | 0.02 |
| CC=C=C([O-])/C=C(/C=[NH2+])CO | 1.07 |

---

| isomer | energy |
|---|---|
| N=CC(=S)C1(N)CCCN1 | 0.00 |
| N[C@@H]1C(=S)[C@]2(N)CCCN12 | 0.30 |
| N=CC(=S)C(=N)CCCN | 0.43 |
| N=C[C@@]1(S)N2CCC[C@]21N | 0.59 |

---

| isomer | energy |
|---|---|
| C=C1C(=O)C(C)CCCP1Cl | 0.00 |
| C=C1C(O)=C(C)CCCP1Cl | 0.42 |
| C=CCC(C)C(=O)/C(C)=P/Cl | 0.73 |
| C=CCCCP(Cl)C(C)=C=O | 0.80 |
| C=C1P(Cl)CC[C@@H]2[C@@H](C)[C@]12O | 0.85 |
| C=CP(Cl)CCCC(C)=C=O | 1.08 |

---

| isomer | energy |
|---|---|
| CC1=NC(F)([S-])[NH+]=C1O | 0.00 |
| CC1C(=O)NC(=S)N1F | 0.06 |
| Cc1c(O)[nH]c(=S)n1F | 1.02 |
| Cc1c(O)nc(S)n1F | 1.05 |

---

| isomer | energy |
|---|---|
| O[C@H]1CCCC[C@@H]1F | 0.00 |
| CC/C=C\C(F)CO | 1.15 |
| CCC[C@@H]1OC[C@@H]1F | 1.49 |